Isomers by computed energy, kcal/mol (electronic energies, gas phase; best shapes found; from a machine-learned potential, ±0.5 kcal/mol)

| isomer | energy |
|---|---|
| C=C1C=C(C=N)C1 | 0.0 |
| C=C1C=C[C]NC1 | 11.6 |
| C=C1C=C=CNC1 | 24.7 |
| C=C1C=C2CN2C1 | 28.9 |
| CC12C=C1C=NC2 | 31.3 |
| CC1=CC#CNC1 | 42.7 |

| isomer | energy |
|---|---|
| O/C=C1/C(=S)SC1(O)S | 0.0 |
| OC(=S)C(=C=S)C(O)S | 1.3 |
| OC(=S)SC(O)C=C=S | 6.8 |
| O[C@@H]1S[C@@](O)(S)C1=C=S | 17.3 |
| OC(=[SH+])C(=C=S)C(O)[S-] | 35.2 |

| isomer | energy |
|---|---|
| CC1=C(C)OCCCC1 | 0.0 |
| C=C1CCCCOC1C | 1.8 |
| C=CCOC(C)C(=C)C | 21.6 |

| isomer | energy |
|---|---|
| N#[N+]c1cccc(F)c1 | 0.0 |
| N#[N+]/C=C1/C=CC(F)=C1 | 33.2 |
| N#[N+]C1=C[C@@H]2[C@@H]3[C@H]1[C@@]32F | 75.0 |